Calculated reactions, lowest barriers found (gas phase, no zero-point energy; closed-shell steps only; machine-learned potential, ±3 kJ/mol)

Reactions of CCC1=C[C@@H](N)O[C@H]1C

| product | barrier (kJ/mol) | reaction energy (kJ/mol) |
|---|---|---|
| CC/C(=C/C=N)C(C)O | 234 | +45 |
| C=C(CC)C(C)OC=N | 383 | +43 |